Lowest calculated barriers found (electronic energies, gas phase; reactants and products apart; closed-shell steps only)

Reactant: C=C[SiH2]N.CC1(OP)CS1
Product: C[C@@H]([SiH2]N)PO[C@@]1(C)CS1
Barrier: 26.9 ± 0.7 kcal/mol
Reaction energy: -31.7 ± 0.7 kcal/mol

Reactant: C=C[SiH2]N.CC1(OP)CS1
Product: CC1(OPCC[SiH2]N)CS1
Barrier: 27.4 ± 0.7 kcal/mol
Reaction energy: -29.3 ± 0.7 kcal/mol

Reactant: C=C[SiH2]N.CC1(OP)CS1
Product: CC(S)(C/C=C\[SiH2]N)OP
Barrier: 57.5 ± 2.1 kcal/mol
Reaction energy: -20.7 ± 0.7 kcal/mol

---

Reactant: NC1CCOC1
Product: C1=CCOC1.N
Barrier: 72.3 ± 0.4 kcal/mol
Reaction energy: 15.2 ± 0.4 kcal/mol

Reactant: NC1CCOC1
Product: C1=COCC1.N
Barrier: 73.4 ± 0.4 kcal/mol
Reaction energy: 11.8 ± 0.4 kcal/mol

Reactant: NC1CCOC1
Product: C=O.NC1CC1
Barrier: 83.5 ± 2.0 kcal/mol
Reaction energy: 34.1 ± 0.4 kcal/mol

Reactant: NC1CCOC1
Product: CCOCC=N
Barrier: 97.2 ± 0.4 kcal/mol
Reaction energy: 11.3 ± 0.4 kcal/mol

Reactant: NC1CCOC1
Product: COCCC=N
Barrier: 99.4 ± 0.4 kcal/mol
Reaction energy: 12.6 ± 0.4 kcal/mol

Reactant: NC1CCOC1
Product: N=C1CCOC1.[H][H]
Barrier: 104.6 ± 0.5 kcal/mol
Reaction energy: 28.1 ± 0.4 kcal/mol

Reactant: NC1CCOC1
Product: NC1CCCO1
Barrier: 112.8 ± 0.4 kcal/mol
Reaction energy: -7.5 ± 0.4 kcal/mol